Calculated reactions (gas phase, no zero-point energy; closed-shell steps only; machine-learned potential)

# C[C@H](N)[C@](C)(CBr)NO
1. CC(=N)CBr.CC=N.O; Ea = 57.3 ± 0.6 kcal/mol
2. C[C@H](N)N[C@@](C)(O)CBr; Ea = 71.6 ± 0.6 kcal/mol
3. C[C@H](N)[C@@](C)(O)NCBr; Ea = 79.3 ± 0.7 kcal/mol


# CN1C(F)C(C)(C)C1(C)C
1. C=NC(F)C(C)(C)C(C)C; Ea = 67.4 ± 2.1 kcal/mol
2. C/N=C/F.CC(C)=C(C)C; Ea = 67.5 ± 2.1 kcal/mol
3. C[C@H]1CN(C)[C@H](F)C1(C)C; Ea = 92.6 ± 0.7 kcal/mol


# BC(=C)C/C=N/O
1. C#C[BH2-]C/C=[NH+]/O; Ea = 45.4 ± 0.5 kcal/mol
2. BC(=C)CC#N.O; Ea = 61.5 ± 0.5 kcal/mol
3. B[C@]1(C)C[C@H]1N=O; Ea = 64.0 ± 0.5 kcal/mol